Calculated barriers (gas phase, electronic energies; relative to separate molecules; ±0.6 kcal/mol)

Reactions of CO.CSC(=O)CC#N
→ COC(=O)CC#N.CS: Ea = 35.9 kcal/mol
→ COC(=N)CC(=O)SC: Ea = 51.0 kcal/mol
→ CC#N.COC(=O)SC: Ea = 65.7 kcal/mol